Isomers, calculated energies in kJ/mol (gas phase, no zero-point energy; best shapes found; ±3 kJ/mol)

CSC(O)/N=C(/C)N < CSC(C)(N)/N=C/O < C=C(N)NC(O)SC
0, 18, 54

---

C/C=C(\N)C(=O)CC < C/C=C(\[O-])C(=[NH2+])CC < C/C=C(/[O-])C(=[NH2+])CC < CC[C@@]1(N)C(=O)[C@H]1C
0, 98, 126, 144

---

C#C[C@@H]1CNCC[C@@]1(N)Br < C=C1[C@@H]2CN1CC[C@@]2(N)Br < C=C=CCNCCC(=N)Br
0, 20, 75

---

C[Se][C@@H]1[C@H]2C[C@H](C2)[C@H]1C < C=C/C(=C/CCC)[Se]C < C=CC([Se]C)C(=C)CC < C=CC([Se]C)C1CCC1 < [SeH]CC/C=C\C1CCC1
0, 16, 27, 44, 54

---

C=CC([Se]C)C(C)=O < C=C/C(=C/CO)[Se]C < C=C[C@@H]([Se]C)[C@@H]1CO1
0, 72, 124

---

BOC(C)C=C < [BH3-]/[O+]=C(\C)C=C < [BH3-][O+]1CC=C1C < [BH3-][OH+]C(C)=C=C < [BH3-][O+]1[C@@H]2C[C@@]21C
0, 134, 242, 263, 365

---

Oc1cc[bH-]c[nH+]1 < OC1=NC[C@@H]2B[C@H]12 < OC1=[NH+]C2[BH-]3C1C32
0, 141, 186

---

O=C1C(=S)[C@@H]2C[C@]2(F)C1=S < O=C1[C@@]23SS[C@]12CC=C3F < O=c1c2ssc1=C(F)CC=2
0, 95, 128

---

C[Se]C(=O)CCC(C)=O < C[Se]/C=C/COC(C)=O < C=CC(OC(C)=O)[Se]C < C=C[C@@H]1O[C@@](C)(O)C[Se]1 < C=C1OCCC([Se]C)O1
0, 58, 60, 67, 131

---

CC(=N)/N=C/N=C(C)C < C=C(N)/N=C/NC(=C)C < C=C(N)/N=C/N=C(C)C
0, 23, 26